Calculated reactions, lowest barriers found (electronic energies, gas phase; products apart, ions in contact; closed-shell steps only; ±0.03 eV)

Start: CO[C@@H](CN)[C@@](N)(O)Cl

| product | barrier (eV) | reaction energy (eV) | kind |
|---|---|---|---|
| COC(CN)C(=[NH2+])O.[Cl-] | 0.62 | -0.03 | dissociation |
| COC(CN)C(=N)O.Cl | 0.95 | 0.40 | loss of hydrogen chloride |
| COC(CN)C(=O)Cl.N | 1.96 | 0.38 | loss of ammonia |
| COC(CN)C(=N)Cl.O | 2.88 | 0.70 | loss of water |
| CO.N/C(O)=C/C=[NH2+].[Cl-] | 3.25 | -0.15 |  |

---

Start: CON/C(O)=C(\C)N

| product | barrier (eV) | reaction energy (eV) | kind |
|---|---|---|---|
| C=C(N)/C(O)=N/OC.[H][H] | 2.62 | 0.51 | loss of hydrogen |